Computed reactant, transition state and product (electronic energies, gas phase; ±0.4 kcal/mol)

CPC1=C(C)S1 → CP=C=C(C)S

13
reactant, positions in Å
C -1.464 -0.758 -1.992
P -0.326 0.641 -1.636
C 0.371 0.058 -0.107
C 0.744 0.181 1.116
C 0.956 0.991 2.323
S 1.009 -1.561 0.667
H -1.777 -0.694 -3.032
H -2.345 -0.666 -1.360
H -0.990 -1.721 -1.810
H 0.746 0.212 -2.453
H 0.381 0.575 3.149
H 2.009 0.962 2.601
H 0.652 2.020 2.148

13
transition state, 31.4 kcal/mol above the reactant
C -1.690 -0.422 -2.200
P -0.250 0.298 -1.333
C -0.427 0.100 0.319
C 0.753 -0.049 1.009
C 1.103 0.821 2.184
S 1.831 -1.243 0.444
H -1.676 -0.135 -3.248
H -2.600 -0.045 -1.737
H -1.668 -1.507 -2.115
H 1.017 -0.653 -1.155
H 0.938 0.272 3.110
H 2.155 1.093 2.136
H 0.481 1.713 2.200

13
product, -13.3 kcal/mol relative to the reactant
C -1.973 -0.029 -1.863
P -0.384 0.926 -1.767
C 0.324 0.316 -0.427
C 1.027 -0.063 0.617
C 0.905 0.558 1.981
S 2.217 -1.373 0.545
H -2.325 -0.005 -2.894
H -2.723 0.444 -1.232
H -1.839 -1.060 -1.549
H 2.097 -1.606 -0.766
H 0.656 -0.200 2.724
H 1.853 1.012 2.269
H 0.132 1.320 1.976

Changing bonds at start, saddle and product (Å; atoms numbered as listed): P2-H10 1.41, 1.59, 3.68; C3-S6 1.90, 2.63, 2.72; S6-H10 3.60, 1.89, 1.34